Computed reactant, transition state and product (gas phase, electronic energies; ±0.8 kcal/mol)

CC/C(=C/P)C(N=O)P(C)C → C=PC.CCC(=C/P)/C=N/O

Start (Å)
C -2.2 -1.6 1.8
C -1.6 -0.4 1.1
C -0.1 -0.3 0.9
C 0.7 -1.3 1.5
P 2.5 -1.5 1.3
C 0.5 0.8 0.2
N -0.5 1.9 -0.1
O -0.1 3.0 0.0
P 1.1 0.2 -1.5
C 1.5 1.8 -2.3
C -0.4 -0.3 -2.3
H -3.3 -1.5 1.8
H -1.9 -2.5 1.3
H -1.8 -1.6 2.8
H -1.9 0.5 1.6
H -2.0 -0.3 0.1
H 0.2 -2.1 2.0
H 2.8 -1.6 2.7
H 2.9 -0.1 1.2
H 1.3 1.3 0.7
H 2.3 2.3 -1.8
H 1.8 1.6 -3.3
H 0.6 2.5 -2.4
H -0.9 -1.2 -1.8
H -1.2 0.5 -2.3
H -0.2 -0.6 -3.3

Saddle point (Å), 30 kcal/mol above the start
C -2.2 -1.7 1.8
C -1.6 -0.4 1.1
C -0.1 -0.3 1.0
C 0.7 -1.2 1.6
P 2.5 -1.3 1.4
C 0.4 0.9 0.3
N -0.5 1.7 -0.2
O 0.0 2.9 -0.6
P 1.2 0.2 -1.6
C 1.6 1.7 -2.3
C -0.4 -0.2 -2.5
H -3.2 -1.7 1.9
H -1.8 -2.6 1.3
H -1.8 -1.7 2.9
H -2.0 0.5 1.6
H -2.1 -0.4 0.1
H 0.3 -2.1 2.1
H 2.8 -1.5 2.7
H 2.8 0.0 1.4
H 1.3 1.3 0.7
H 2.6 2.1 -2.2
H 1.1 2.0 -3.2
H 0.8 2.5 -1.4
H -0.9 -1.0 -1.9
H -1.0 0.6 -2.6
H -0.1 -0.7 -3.4

Product (Å), 12 kcal/mol from the start
C -2.4 -1.7 2.0
C -1.9 -0.4 1.3
C -0.4 -0.3 1.2
C 0.5 -1.1 1.7
P 2.3 -1.2 1.6
C 0.1 0.9 0.5
N -0.7 1.7 -0.1
O -0.2 2.8 -0.8
P 1.9 -0.1 -2.4
C 2.2 1.5 -2.8
C 0.1 -0.3 -2.8
H -3.5 -1.7 2.0
H -2.0 -2.6 1.5
H -2.0 -1.7 3.0
H -2.3 0.5 1.7
H -2.3 -0.4 0.2
H 0.1 -2.0 2.2
H 2.5 -1.4 3.0
H 2.6 0.2 1.7
H 1.2 1.1 0.5
H 3.2 1.9 -2.7
H 1.4 2.2 -3.2
H 0.8 2.6 -0.8
H -0.4 -0.8 -2.0
H -0.4 0.7 -2.9
H -0.0 -0.9 -3.7

Bond lengths, start to saddle to product (Å; atoms in order): C6–P9 1.88, 2.25, 3.49; C10–H23 1.09, 1.43, 2.69; O8–H23 2.57, 1.16, 0.97